Calculated reactions (electronic energies, gas phase; products apart; closed-shell steps only; machine-learned potential, ±0.02 eV)

reactant: CC1=N[CH2:1][CH2:2]C[CH:3]1C
product: C/C(N=[CH2:1])=[C:3](\C)C[CH3:2]
bonds: broken C1-C2, C3-H4; formed C2-H4
barrier: 4.67 eV
reaction energy: 1.01 eV

---

reactant: O=C=C=[C:1]1N=C[PH:2]1
product: O=C=C=[C:1]=NC=[PH:2]
bonds: broken C1-P2
barrier: 0.71 eV
reaction energy: -0.56 eV

reactant: O=C=C=[C:1]1[N:2]=[CH:3][PH:4]1
product: O=C=C=[C:1]=[PH:4].[N:2]#[CH:3]
bonds: broken C1-N2, C3-P4
barrier: 1.87 eV
reaction energy: 0.11 eV

reactant: O=C=[C:1]=C1N=C[PH:2]1
product: O=C=[CH:1]C1=NC=[P:2]1
bonds: broken P2-H3; formed C1-H3
barrier: 2.75 eV
reaction energy: -0.06 eV